Calculated barriers (gas phase, no zero-point energy; relative to the pair in contact; from a machine-learned potential)

NCC(N)=O.[N-]=[N+]=[N-]
* NCC1(N)[N-]N=NO1, activation energy 48 ± 1 kcal/mol  ([3+2] cycloaddition)
* N#N.[NH-]NC(=O)CN, activation energy 66 ± 1 kcal/mol
* N[C-]=O.[N-]=[N+]=NCN, activation energy 85 ± 1 kcal/mol  (substitution at carbon)
* N#N.N=C([O-])CNN, activation energy 89 ± 2 kcal/mol

* * *

NCB(O)O.[Br-]
* N.[O-]B(O)CBr, activation energy 53 ± 1 kcal/mol